Calculated reactions, lowest barriers found (gas phase, electronic energies; products apart; closed-shell steps only; ±0.7 kcal/mol)

{
  "reactant": "CC1NC(=O)C(=C=NN)O1",
  "reactions_kcal_mol": [
    {
      "product": "CC1NC([O-])=C(C2=N[NH2+]2)O1",
      "reaction_energy": 24.7,
      "barrier": 44.7,
      "type": "ring closure (ring of 3)"
    },
    {
      "product": "CC1N=C(O)C(=C=NN)O1",
      "reaction_energy": 6.9,
      "barrier": 52.7,
      "type": "[1,3] hydrogen shift"
    },
    {
      "product": "C=CNC(=O)C(=O)/C=N/N",
      "reaction_energy": -16.6,
      "barrier": 61.9
    },
    {
      "product": "C.NN=C=C1OC=NC1=O",
      "reaction_energy": 15.8,
      "barrier": 96.4,
      "type": "loss of methane"
    }
  ]
}